Calculated barriers for different R in [R]CN with phosphine (gas phase, no zero-point energy; reactants and products apart; closed-shell steps only; lowest routes found)

R = methoxycarbonyl: COC(=O)CN.P → COC(=O)CNP.[H][H]

R,barrier / kJ/mol,reaction energy / kJ/mol
H,249 ± 1,34 ± 1
propynyl,254 ± 2,39 ± 2
isopropenyl,254 ± 2,34 ± 2
methoxycarbonyl,256 ± 2,38 ± 2
ethynyl,258 ± 2,38 ± 1
difluoromethyl,265 ± 2,45 ± 2
cyanomethyl,268 ± 2,37 ± 2
mercapto,269 ± 1,38 ± 1
4-pyridyl,269 ± 3,35 ± 3
fluoromethyl,271 ± 1,37 ± 1
amino,272 ± 1,37 ± 1
dihydroxyboryl,273 ± 2,38 ± 2
methoxy,286 ± 1,42 ± 1